Calculated reactions, lowest barriers found (gas phase, electronic energies; reactants and products apart; machine-learned potential)

# CC1=CCCCC1(F)S
→ CC1=CCCCC1=S.F: barrier 170 ± 3 kJ/mol, ΔE = 24 ± 3 kJ/mol  (loss of hydrogen fluoride)
→ CC1=C(F)CCC=C1.S: barrier 215 ± 3 kJ/mol, ΔE = 83 ± 3 kJ/mol  (loss of hydrogen sulfide)
→ C[C@@]12CCCC[C@]1(F)S2: barrier 227 ± 3 kJ/mol, ΔE = -2 ± 3 kJ/mol
→ C/C=C/CCCC(F)=S: barrier 241 ± 9 kJ/mol, ΔE = 72 ± 3 kJ/mol
→ CC1=CCCC=C1F.S: barrier 255 ± 9 kJ/mol, ΔE = 86 ± 3 kJ/mol  (loss of hydrogen sulfide)
→ CCC/C=C(/C)C(F)=S: barrier 340 ± 3 kJ/mol, ΔE = 63 ± 3 kJ/mol
→ CC1=C(F)CCC(S)C1: barrier 381 ± 3 kJ/mol, ΔE = -2 ± 3 kJ/mol


# C1NSS1.O=C1COON1
→ OC1(N2CSS2)COON1: barrier 110 ± 3 kJ/mol, ΔE = -47 ± 3 kJ/mol  (addition)


# C=C1CC2=CC(C)=NC1C2
→ C=C1CC12C=C(C)N=CC2: barrier 153 ± 3 kJ/mol, ΔE = -21 ± 3 kJ/mol  ([1,5] shift of a group)
→ C=C1C=NC(C)=CC(=C)C1: barrier 167 ± 3 kJ/mol, ΔE = -92 ± 3 kJ/mol  (ring opening)
→ C=C1C[C@@]23C=C(C)N[C@@]12C3: barrier 280 ± 3 kJ/mol, ΔE = 33 ± 3 kJ/mol
→ C=C1C=C2C=C(C)NC1C2: barrier 284 ± 3 kJ/mol, ΔE = 21 ± 3 kJ/mol  ([1,5] hydrogen shift)
→ CC1=C=C2C[C@@H]3N1[C@]3(C)C2: barrier 312 ± 3 kJ/mol, ΔE = 116 ± 3 kJ/mol
→ CC1=CC2=CC(C)=NC1C2: barrier 456 ± 9 kJ/mol, ΔE = 34 ± 3 kJ/mol  ([1,3] hydrogen shift)


# CC1=N[C@@]2(CO)O[C@H]2C1
→ C=C(C)/N=C(\C=O)CO: barrier 156 ± 3 kJ/mol, ΔE = 19 ± 3 kJ/mol
→ C[C@@]12C[C@@H]1OC(CO)=N2: barrier 225 ± 9 kJ/mol, ΔE = -2 ± 3 kJ/mol  ([1,3] shift of a group)
→ CC1=N/C(=C\O)C(O)C1: barrier 236 ± 3 kJ/mol, ΔE = -66 ± 3 kJ/mol
→ CC1=CC(O)C(CO)=N1: barrier 247 ± 3 kJ/mol, ΔE = -27 ± 3 kJ/mol
→ CC1C=COC(CO)=N1: barrier 277 ± 3 kJ/mol, ΔE = -43 ± 3 kJ/mol
→ C=C1C[C@@H]2O[C@]2(CO)N1: barrier 298 ± 3 kJ/mol, ΔE = 20 ± 3 kJ/mol  ([1,3] hydrogen shift)